Computed reactions and their energies (gas phase, electronic energies; ±0.8 kcal/mol)

product, reaction energy (kcal/mol)

Reactions of CCC1=CN(C)C1(C)CCO
CCC(/C=N/C)=C(/C)CCO	-17.0
C/C=C\[CH-]/[N+](C)=C(\C)CCO	17.3